Ring closure (ring of 3): 4 computed examples (electronic energies, gas phase; closed-shell steps only)

(reaction energy; kcal/mol)
B[C@@]1(N)[C@H](Cl)N1C | CN1[C@@H](Cl)[C@]12[BH2-][NH2+]2 | -6.3 ± 0.5
[O-]/C(=C/[NH+]=c1/ocno1)N=C=S | O=C(N=C=S)[C@@H]1N[C@@]12OC=NO2 | -11.6 ± 0.9
C=C1[C]NO1 | C1C2=C1ON2 | 47.4 ± 0.4
Cl/C=C1\C=CN1 | Cl[C@@H]1C2=[NH+][CH-][C@H]21 | 48.1 ± 0.4